Calculated reactions (electronic energies, gas phase; relative to separate molecules; closed-shell steps only)

reactant: Br[C@H]1C[C@H]1N[OH:3].N[C:1](CS)=[O:2]
product: N[C@:1](CS)([OH:2])[O:3]N[C@@H]1C[C@@H]1Br
bonds: broken O3–H4; formed C1–O3, O2–H4
barrier: 38.9 ± 0.8 kcal/mol

reactant: N[C:1](CS)=[O:2].O[NH:3][C@@H]1C[C@@H]1Br
product: N[C@@:1](CS)([OH:2])[N:3](O)[C@@H]1C[C@@H]1Br
bonds: broken N3–H4; formed C1–N3, O2–H4
barrier: 42.8 ± 0.8 kcal/mol

reactant: O=[C:2](CS)[NH2:1].O[NH:3][C@@H]1C[C@@H]1Br
product: O=[C:2](CS)[N:3](O)[C@@H]1C[C@@H]1Br.[NH3:1]
bonds: broken N1–C2, N3–H4; formed N1–H4, C2–N3
barrier: 44.7 ± 0.8 kcal/mol

* * *

reactant: CC(SN)[SH:1].O[C:2]12N=[S:3]1[O:4]2
product: CC(SN)[S:1][S:3]N=[C:2](O)[OH:4]
bonds: broken S1–H5, C2–S3, S3–O4; formed S1–S3, H5–O4
barrier: 15.1 ± 2.1 kcal/mol

reactant: CC(SN)[SH:1].N1=[S:4]2[C:3]1([OH:2])[O:5]2
product: CC(SN)[SH:1].N(=[C:3]=[O:2])[S:4][OH:5]
bonds: broken S1–H6, O2–H7, C3–S4, C3–O5; formed S1–H7, H6–O5
barrier: 26.0 ± 0.7 kcal/mol

* * *

reactant: FC(F)(F)C[N+](=[CH2:1])[BH3-:2]
product: FC(F)(F)CN([CH3:1])[BH2:2]
bonds: broken B2–H3; formed C1–H3
barrier: 26.8 ± 0.6 kcal/mol

reactant: [BH3-][N+:2](C[C:3](F)(F)[F:4])=[CH2:1]
product: [BH3-][N+:2]1([CH2:1][F:4])C[C:3]1(F)F
bonds: broken C3–F4; formed C1–F4, N2–C3
barrier: 75.7 ± 0.6 kcal/mol

reactant: [BH3-][N+](=C)[CH2:1][C:2](F)(F)[F:3]
product: [BH3-][N+](=C)[CH:1]=[C:2](F)F.[FH:3]
bonds: broken C1–H4, C2–F3; formed F3–H4
barrier: 79.8 ± 0.6 kcal/mol

reactant: C=[N+:1]([CH2:2]C(F)(F)F)[BH3-:3]
product: C=[N:1][BH2:3].FC(F)(F)[CH3:2]
bonds: broken N1–C2, B3–H4; formed C2–H4
barrier: 83.8 ± 0.6 kcal/mol

reactant: C=[N+](C[C:1](F)(F)[F:2])[BH3-:3]
product: C=[N+](C[CH:1](F)F)[BH2-:3][F:2]
bonds: broken C1–F2, B3–H4; formed C1–H4, F2–B3
barrier: 86.1 ± 0.6 kcal/mol

reactant: [BH3-][N+:1](=C)[CH2:2][C:3](F)(F)[F:4]
product: [BH3-][N+:1](=C)[C:3](F)(F)[CH2:2][F:4]
bonds: broken N1–C2, C3–F4; formed N1–C3, C2–F4
barrier: 102.3 ± 0.6 kcal/mol

* * *

reactant: CB(N)[C:3]([C:2](C)=[CH2:1])=[CH2:4]
product: CB(N)[C@:3]12[CH2:1][C@@:2]1(C)[CH2:4]2
bonds: formed C1–C3, C2–C4
barrier: 62.1 ± 0.6 kcal/mol

reactant: C=[C:2](C(C)=[CH2:1])[B:3](C)[NH2:4]
product: C=[C:2]=C(C)[CH3:1].C[B:3]=[NH:4]
bonds: broken C2–B3, N4–H5; formed C1–H5
barrier: 63.1 ± 0.6 kcal/mol

reactant: C=C(C)[C:1](B(C)[NH2:3])=[CH2:2]
product: C=C(C)[C:1]1([CH3:2])B(C)[NH:3]1
bonds: broken N3–H4; formed C1–N3, C2–H4
barrier: 90.0 ± 0.6 kcal/mol

reactant: C=C(B(C)[NH2:3])[C:2](C)=[CH2:1]
product: C=C1B(C)[NH:3][CH2:1][CH:2]1C
bonds: broken N3–H4; formed C1–N3, C2–H4
barrier: 91.9 ± 0.6 kcal/mol